Calculated reaction energies (gas phase, electronic energies; products apart; ±0.5 kcal/mol)

Reactant: COCOOC#N
Product: COC=O.N=C=O
Reaction energy: -96.0 kcal/mol